Computed reactions and their energies (gas phase, no zero-point energy; relative to the pair in contact; products in contact; ±1.8 kJ/mol)

# CC=O.[N-]=[N+]=[N-]
  CC1[N-]N=NO1   ΔE = 118 kJ/mol
  CC1[N-]O1.N#N   ΔE = 139 kJ/mol